Easiest reactions found, calculated (electronic energies, gas phase; reactants and products apart; closed-shell steps only)

reactant: COc1ccc(/C(O)=C/C(C)=O)cc1
product: COc1ccc(C(=O)/C=C(/C)O)cc1
barrier: 0.11 ± 0.02 eV
reaction energy: -0.03 ± 0.02 eV

* * *

reactant: C/N=C1\C[C@H](O)P[C@H]1Br
product: C/N=C1/C=[PH](Br)C(O)C1
barrier: 1.91 ± 0.09 eV
reaction energy: 0.18 ± 0.03 eV

reactant: C/N=C1\C[C@H](O)P[C@H]1Br
product: Br.C/N=C1/C=PC(O)C1
barrier: 2.00 ± 0.09 eV
reaction energy: 0.57 ± 0.03 eV

reactant: C/N=C1\C[C@H](O)P[C@H]1Br
product: C=C(NC)C(Br)PC=O
barrier: 2.08 ± 0.03 eV
reaction energy: 0.52 ± 0.03 eV

reactant: C/N=C1\C[C@H](O)P[C@H]1Br
product: C/N=C1\CC=PC1Br.O
barrier: 2.23 ± 0.03 eV
reaction energy: 0.31 ± 0.03 eV

reactant: C/N=C1\C[C@H](O)P[C@H]1Br
product: CN[C@]12C[C@H](O)P1[C@H]2Br
barrier: 2.46 ± 0.03 eV
reaction energy: 0.59 ± 0.03 eV

reactant: C/N=C1\C[C@H](O)P[C@H]1Br
product: C/N=C(\C)C(Br)PC=O
barrier: 3.80 ± 0.03 eV
reaction energy: 0.36 ± 0.03 eV

* * *

reactant: C[C@H]1C[C@@]1(C)N(C)N
product: CC(C)=C(C)N(C)N
barrier: 3.11 ± 0.02 eV
reaction energy: -0.26 ± 0.02 eV

* * *

reactant: CC(=S)/N=C/S.Cc1cnc[nH]1
product: CC1=N[C@H](S)[C@H]2N=CN[C@@]2(C)S1
barrier: 0.78 ± 0.04 eV
reaction energy: -0.70 ± 0.04 eV

reactant: CC(=S)/N=C/S.Cc1cnc[nH]1
product: C/C(S)=N/C(S)Cc1cnc[nH]1
barrier: 1.62 ± 0.04 eV
reaction energy: -0.86 ± 0.04 eV

* * *

reactant: C#CC/C(O)=C/C(=O)CSC
product: C#CCC(=O)/C=C(\O)CSC
barrier: 0.18 ± 0.03 eV
reaction energy: 0.06 ± 0.03 eV

reactant: C#CC/C(O)=C/C(=O)CSC
product: CSCC(=O)C1C=CC=C1O
barrier: 3.01 ± 0.03 eV
reaction energy: -0.88 ± 0.03 eV

* * *

reactant: C[C@H]1CN2O[C@@H]2O1
product: CC1CNC(=O)O1
barrier: 1.87 ± 0.09 eV
reaction energy: -3.02 ± 0.02 eV

reactant: C[C@H]1CN2O[C@@H]2O1
product: C[C@H]1C=N[C@H](O)O1
barrier: 2.02 ± 0.09 eV
reaction energy: -1.86 ± 0.02 eV

* * *

reactant: C=N/C(C)=C(/Cl)[SiH](C)C
product: CC1=NCC1(Cl)[SiH](C)C
barrier: 1.36 ± 0.03 eV
reaction energy: 0.09 ± 0.03 eV

reactant: C=N/C(C)=C(/Cl)[SiH](C)C
product: C/N=C(/C)C(Cl)=[Si](C)C
barrier: 1.94 ± 0.03 eV
reaction energy: 0.93 ± 0.03 eV

reactant: C=N/C(C)=C(/Cl)[SiH](C)C
product: C=N/C(C)=C/[Si](C)(C)Cl
barrier: 2.58 ± 0.03 eV
reaction energy: -1.71 ± 0.03 eV

reactant: C=N/C(C)=C(/Cl)[SiH](C)C
product: CC1=C(Cl)[Si](C)(C)CN1
barrier: 3.02 ± 0.03 eV
reaction energy: -0.95 ± 0.03 eV

reactant: C=N/C(C)=C(/Cl)[SiH](C)C
product: CC1=C(Cl)[Si](C)(C)C=N1.[H][H]
barrier: 3.28 ± 0.03 eV
reaction energy: 0.65 ± 0.03 eV

* * *

reactant: C#CC(=S)CC.C[SiH2]C#N
product: CCC1=C=CN=C([SiH2]C)S1
barrier: 0.93 ± 0.03 eV
reaction energy: -0.08 ± 0.03 eV

reactant: C#CC(=S)CC.C[SiH2]C#N
product: C=C=C(CC)S[SiH](C)C#N
barrier: 0.98 ± 0.03 eV
reaction energy: -2.00 ± 0.03 eV

reactant: C#CC(=S)CC.C[SiH2]C#N
product: CCC1=C=CC([SiH2]C)=NS1
barrier: 1.19 ± 0.03 eV
reaction energy: -0.01 ± 0.03 eV

reactant: C#CC(=S)CC.C[SiH2]C#N
product: CCC(S)=C=C[SiH](C)C#N
barrier: 1.31 ± 0.03 eV
reaction energy: -1.45 ± 0.03 eV

reactant: C#CC(=S)CC.C[SiH2]C#N
product: CCC1=C(C[SiH](C)C#N)S1
barrier: 1.55 ± 0.03 eV
reaction energy: -1.02 ± 0.03 eV

reactant: C#CC(=S)CC.C[SiH2]C#N
product: CCC(=S)/C=C/N=C=[SiH]C
barrier: 1.97 ± 0.03 eV
reaction energy: 0.49 ± 0.03 eV

* * *

reactant: CC(=O)/C=C(/O)F
product: CC(=O)C=C=O.F
barrier: 2.12 ± 0.02 eV
reaction energy: 0.19 ± 0.02 eV

reactant: CC(=O)/C=C(/O)F
product: CC(=O)CC(=O)F
barrier: 2.27 ± 0.02 eV
reaction energy: -0.81 ± 0.02 eV

* * *

reactant: C=C(C=S)C(C)(C)F
product: CC(C)(F)C1=CSC1
barrier: 1.38 ± 0.02 eV
reaction energy: 0.12 ± 0.02 eV

reactant: C=C(C=S)C(C)(C)F
product: C=C(C)C(=C)C=S.F
barrier: 2.54 ± 0.02 eV
reaction energy: 0.72 ± 0.02 eV

reactant: C=C(C=S)C(C)(C)F
product: CC(C)=C(C=S)CF
barrier: 2.71 ± 0.02 eV
reaction energy: 0.18 ± 0.02 eV

reactant: C=C(C=S)C(C)(C)F
product: C[C@]1(F)C[C@]1(C)C=S
barrier: 3.09 ± 0.09 eV
reaction energy: 0.45 ± 0.02 eV

reactant: C=C(C=S)C(C)(C)F
product: C=C(C)F.C=C=CS
barrier: 3.12 ± 0.03 eV
reaction energy: 1.86 ± 0.02 eV

* * *

reactant: CCOCC=C(C)C
product: C=CC(C)C.CC=O
barrier: 2.09 ± 0.01 eV
reaction energy: 0.23 ± 0.01 eV

reactant: CCOCC=C(C)C
product: C=CC(=C)C.CCO
barrier: 3.57 ± 0.01 eV
reaction energy: 0.56 ± 0.01 eV

* * *

reactant: CC/C=C/CC[SiH3]
product: C=CCCC.C=[SiH2]
barrier: 2.82 ± 0.02 eV
reaction energy: 1.86 ± 0.02 eV

reactant: CC/C=C/CC[SiH3]
product: CCCC1CC[SiH2]1
barrier: 2.93 ± 0.02 eV
reaction energy: -0.18 ± 0.02 eV

reactant: CC/C=C/CC[SiH3]
product: C=CCC.C=C[SiH3]
barrier: 3.31 ± 0.09 eV
reaction energy: 1.11 ± 0.02 eV

reactant: CC/C=C/CC[SiH3]
product: CC[C@H]1C[C@@H]1C[SiH3]
barrier: 3.38 ± 0.09 eV
reaction energy: 0.24 ± 0.02 eV